Calculated relative energies of isomers, kcal/mol (gas phase, electronic energies; best shapes found; from a machine-learned potential, ±0.6 kcal/mol)

CC[C@H](Cl)[C@H]1SP1O  0.0
CCC(Cl)/C(S)=P\O  19.1
CCC(Cl)C(=S)PO  20.8
CC/C(Cl)=C(\S)PO  24.4